Hydrogen shift, calculated barrier (gas phase, no zero-point energy; closed-shell steps only; ±0.02 eV)

(barrier; eV)
N[SiH2]C=C=C1CCOCN1 → N[SiH2]/C=[C-]\C1=CCOC[NH2+]1: 3.32
C=C1COC(F)=C1O → C=C1[CH-][O+]=C(F)C1O: 3.30
S=C1CC2=NC2C1 → [S-]C1=CC2[NH+]=C2C1: 1.80
COCC1(C)CCNN1 → COCC1(C)[CH-]C[NH2+]N1: 3.57
CC12C=CCN1BC2 → CC12C=CC=[N+]1[BH2-]C2: 1.60
NC1COCCN1 → NC1[CH-]OCC[NH2+]1: 3.28
SC1(Cl)[CH-][NH+]=CC1 → SC1(Cl)C=CNC1: 1.30
CC1=NCCN1C → CC1=N[CH-]C[NH+]1C: 3.16